Easiest reactions found, calculated (gas phase, electronic energies; reactants and products apart; from a machine-learned potential)

reaction, barrier, reaction energy (kcal/mol)
B1CCO1.N#C[C@H]1C[C@H]1O -> CCOBO[C@@H]1C[C@@H]1C#N | 26.0 ± 0.7 | -58.3 ± 0.7
B1CCO1.N#C[C@H]1C[C@H]1O -> N#CC1CC(O)[O+]2CC[BH-]12 | 66.2 ± 2.1 | -21.1 ± 0.7
C=C(N)C(=S)C(=C)Cl -> [NH2+]=C1CCC(Cl)=C1[S-] | 21.6 ± 0.6 | -18.4 ± 0.6
C=C(N)C(=S)C(=C)Cl -> C=C1[NH2+]CC(Cl)=C1[S-] | 38.1 ± 0.6 | 21.8 ± 0.6
C=C(N)C(=S)C(=C)Cl -> C=C(Cl)C1(S)CC1=N | 43.6 ± 0.6 | 23.3 ± 0.6
C=C(N)C(=S)C(=C)Cl -> C#CC(=S)C(=C)N.Cl | 71.6 ± 0.6 | 28.2 ± 0.6
CC/C(CO)=C(/N)C(=O)CN -> C/C=C(CO)/C(N)=C(\O)CN | 38.6 ± 0.8 | 11.0 ± 0.8
CC/C(CO)=C(/N)C(=O)CN -> C=C(CC)C(=N)C(=O)CN.O | 41.3 ± 0.8 | 8.7 ± 0.8
CC/C(CO)=C(/N)C(=O)CN -> CCC(CO)C(=N)C(=O)CN | 63.1 ± 0.8 | -2.6 ± 0.8
CCSC(C)(Br)SSC -> Br.C=C(SCC)SSC | 39.5 ± 0.6 | 20.0 ± 0.7
CCSC(C)(Br)SSC -> CCSSC(C)(Br)SC | 54.7 ± 0.7 | -0.5 ± 0.6
CCSC(C)(Br)SSC -> CC(=S)Br.CCSSC | 70.9 ± 0.7 | 18.9 ± 0.6
COC(=O)C(C)(O)[SiH2]N -> CC(O)=C=O.CO[SiH2]N | 40.7 ± 0.7 | 24.5 ± 0.6
COC(=O)C(C)(O)[SiH2]N -> C=O.CC(O)(C=O)[SiH2]N | 77.7 ± 0.6 | 34.6 ± 0.6
C=C(C)CN/C=C\C -> C=C(C)CC(C)C=N | 43.5 ± 0.6 | -8.3 ± 0.6
C=C(C)CN/C=C\C -> C=C(C)C/N=C/CC | 76.0 ± 0.6 | -4.1 ± 0.6
C=C(C)CN/C=C\C -> C[C@H]1C[C@@]2(C)CN[C@@H]12 | 91.5 ± 0.6 | 11.1 ± 0.6
CN1CCOC1=C=O -> C[N+]1=CCO/C1=C/[O-] | 48.9 ± 0.6 | 0.6 ± 0.6
C=C=C1[C@H](CCl)P[C@]1(C)Cl -> C=C(Cl)PC(C#CC)CCl | 51.3 ± 0.7 | 3.3 ± 0.7
C=C=C1[C@H](CCl)P[C@]1(C)Cl -> C=C[C@]12[C@H](CCl)P1[C@]2(C)Cl | 62.4 ± 2.1 | -11.2 ± 0.7